Calculated reactions, lowest barriers found (gas phase, electronic energies; products apart, ions in contact; from a machine-learned potential)

**CCS(C)=O**

| product | barrier (kJ/mol) | reaction energy (kJ/mol) | kind |
|---|---|---|---|
| C=C.CSO | 158 ± 2 | 94 ± 2 | loss of ethylene |
| [CH2-][S+](O)CC | 207 ± 2 | 116 ± 2 | [1,3] hydrogen shift |
| C[CH-][S+](C)O | 219 ± 2 | 122 ± 2 | [1,3] hydrogen shift |
| C=C.C[SH]=O | 250 ± 1 | 145 ± 2 | loss of ethylene |
| [CH2-][S+](C)OC | 374 ± 2 | 162 ± 2 | [1,3] shift of a group |

**CS(=O)CCc1cccs1**

| product | barrier (kJ/mol) | reaction energy (kJ/mol) | kind |
|---|---|---|---|
| C=Cc1cccs1.CSO | 151 ± 3 | 72 ± 3 |  |
| [CH2-][S+](O)CCc1cccs1 | 212 ± 3 | 117 ± 3 | [1,3] hydrogen shift |
| C[S+]1[CH-]CC2(CC=CS2)O1 | 356 ± 3 | 193 ± 3 |  |
| C=C1SC=CC1O[S+]([CH2-])C | 375 ± 3 | 234 ± 3 | [3,3] sigmatropic shift |
| [CH2-][S+]1CCC2SC=CC2O1 | 381 ± 3 | 153 ± 3 |  |

**CS(=O)CCBr**

| product | barrier (kJ/mol) | reaction energy (kJ/mol) | kind |
|---|---|---|---|
| C=CBr.CSO | 155 ± 2 | 90 ± 2 |  |
| C=C.CS(=O)Br | 190 ± 2 | 69 ± 2 | loss of ethylene |
| C[S+](O)[CH-]CBr | 197 ± 2 | 100 ± 2 | [1,3] hydrogen shift |
| [CH2-][S+](O)CCBr | 209 ± 2 | 116 ± 2 | [1,3] hydrogen shift |
| Br.C=CS(C)=O | 250 ± 2 | 89 ± 2 | loss of hydrogen bromide |
| C[S+]1CCO1.[Br-] | 304 ± 2 | 166 ± 2 | loss of bromide |

**C=CCCS(C)=O**

| product | barrier (kJ/mol) | reaction energy (kJ/mol) | kind |
|---|---|---|---|
| C=CC=C.CSO | 148 ± 2 | 68 ± 2 | loss of butadiene |
| C=CCC[S+]([CH2-])O | 208 ± 2 | 117 ± 2 | [1,3] hydrogen shift |
| C=CC[CH-][S+](C)O | 217 ± 2 | 120 ± 2 | [1,3] hydrogen shift |
| C[S+]1CCC([O-])C1 | 287 ± 2 | 91 ± 2 |  |
| [CH2-][S+]1CCC(C)O1 | 289 ± 2 | 52 ± 2 |  |
| [CH2-][S+]1CCCCO1 | 321 ± 2 | 66 ± 2 |  |
| C=CCO[S+]([CH2-])C | 323 ± 2 | 154 ± 2 | [3,3] sigmatropic shift |
| C=C.C=CS(C)=O | 331 ± 9 | 113 ± 2 | loss of ethylene |
| CC1CC1S(C)=O | 336 ± 9 | 12 ± 2 |  |
| CC1C[CH-][S+](C)O1 | 340 ± 2 | 102 ± 2 |  |
| C[S+]1[CH-]CCCO1 | 414 ± 2 | 107 ± 2 |  |